Calculated reactions (gas phase, no zero-point energy; machine-learned potential, ±3 kJ/mol)

**CN1CCCC1(O)N=N**
1. CNCCCC(=O)N=N; barrier 167 kJ/mol
2. C=NCCC/C(O)=N/N; barrier 203 kJ/mol